Easiest reactions found, calculated (electronic energies, gas phase; reactants and products apart; machine-learned potential, ±0.7 kcal/mol)

# CCO.NCN=C=S

| product | barrier (kcal/mol) | reaction energy (kcal/mol) |
|---|---|---|
| CCO/C(S)=N\CN | 39.8 | +1.2 |
| C=C.NC/N=C(\O)S | 61.0 | +10.7 |
| NC/N=C(/S)CCO | 81.0 | -2.4 |
| NCNC(=S)CCO | 81.2 | -16.4 |


# C=[O+][O-].CP(C)CN=C=S

| product | barrier (kcal/mol) | reaction energy (kcal/mol) |
|---|---|---|
| CP(C)C/N=C1\OOCS1 | -1.5 | -44.4 |
| C=O.CP(C)(=O)CN=C=S | 3.2 | -122.8 |
| CP(C)CN1COOC1=S | 6.6 | -56.5 |
| C=O.CP(C)C[N+]([O-])=C=S | 17.8 | -18.7 |
| CP(C)CN1OOCC1=S | 19.4 | -18.7 |